Dissociation, calculated barrier and reaction energy (gas phase, no zero-point energy; products in contact; closed-shell steps only)

barrier, reaction energy in kJ/mol
CC1(NS)COC(C=O)=N1>>CC1=N/C(=C/[O-])OC1.N=[SH+]  222 ± 9  213 ± 9
CSC([O-])S(C)=O>>CSC=O.CS[O-]  33 ± 2  24 ± 2
[O-]C(O)C1CCC1>>O=CO.[CH-]1CCC1  200 ± 1  182 ± 1
CNC(O)(Br)CP>>C/[NH+]=C(\O)CP.[Br-]  32 ± 2  -2 ± 3
CCC(C)ONS>>CCC(C)[O-].N=[SH+]  178 ± 9  173 ± 9